Calculated reaction path (gas phase, no zero-point energy; ±0.6 kcal/mol)

C[C@]12CCC[C@@H]1OCN2 → [CH2-]/[NH+]=C(\C)CCCC=O

Start (Å)
C -1.69 0.24 0.14
C -0.38 -0.51 -0.09
C 0.15 -1.06 1.22
C 0.80 0.21 1.86
C 0.96 1.29 0.72
C 0.77 0.40 -0.48
O 0.43 0.86 -1.77
C -0.27 -0.28 -2.36
N -0.52 -1.29 -1.32
H -1.66 0.83 1.06
H -1.92 0.92 -0.68
H -2.49 -0.49 0.22
H 0.90 -1.83 1.03
H -0.63 -1.49 1.85
H 1.77 -0.04 2.29
H 0.19 0.60 2.67
H 1.93 1.78 0.76
H 0.19 2.05 0.78
H 1.66 -0.24 -0.55
H -1.20 0.11 -2.76
H 0.33 -0.70 -3.17
H 0.24 -1.97 -1.35

Saddle point (Å), 37 kcal/mol above the start
C -1.64 0.35 -0.05
C -0.41 -0.51 -0.08
C 0.19 -0.99 1.20
C 0.83 0.25 1.88
C 1.02 1.35 0.83
C 1.02 0.74 -0.57
O 0.68 1.36 -1.60
C -0.80 -1.02 -2.39
N -0.31 -1.30 -1.20
H -1.78 0.77 0.94
H -1.55 1.17 -0.77
H -2.53 -0.24 -0.30
H 0.96 -1.73 0.98
H -0.54 -1.47 1.86
H 1.77 -0.03 2.34
H 0.19 0.60 2.69
H 1.95 1.89 0.97
H 0.22 2.09 0.86
H 1.82 -0.03 -0.66
H -1.53 -0.25 -2.49
H -0.45 -1.61 -3.23
H 0.41 -2.01 -1.16

Product (Å), 28 kcal/mol from the start
C -2.28 -0.18 0.58
C -0.96 -0.63 0.08
C 0.20 -0.95 0.97
C 0.98 0.28 1.46
C 1.54 1.12 0.30
C 2.54 0.32 -0.47
O 2.27 -0.38 -1.42
C -1.59 -0.15 -2.22
N -0.76 -0.55 -1.24
H -2.34 -0.25 1.66
H -2.49 0.86 0.29
H -3.10 -0.78 0.15
H 0.88 -1.62 0.45
H -0.16 -1.49 1.84
H 1.79 -0.03 2.12
H 0.32 0.93 2.05
H 2.03 2.02 0.70
H 0.74 1.42 -0.36
H 3.59 0.35 -0.11
H -2.61 0.10 -1.98
H -1.23 -0.24 -3.23
H 0.19 -0.76 -1.54

Bond lengths, start to saddle to product (Å; atoms in order): C2-C6 1.51, 1.96, 3.67; O7-C8 1.46, 2.91, 3.94


C=C(C(C)=O)/C(O)=C(/C)N → CC(=N)/C(O)=C(\C)C(C)=O ([1,5] hydrogen shift)

Start (Å)
C -0.69 1.72 0.11
C -0.60 0.41 0.34
C -1.07 -0.16 1.65
C -1.47 0.77 2.77
O -1.14 -1.37 1.80
C -0.09 -0.56 -0.65
O -0.92 -1.64 -0.91
C 1.09 -0.46 -1.28
C 1.56 -1.49 -2.25
N 2.03 0.55 -1.03
H -0.43 2.13 -0.86
H -1.04 2.42 0.86
H -0.66 1.46 3.00
H -2.34 1.36 2.48
H -1.71 0.17 3.64
H -1.15 -2.00 -0.05
H 0.84 -2.30 -2.34
H 2.52 -1.90 -1.93
H 1.71 -1.05 -3.24
H 1.68 1.35 -0.54
H 2.53 0.84 -1.86

Saddle point (Å), 34 kcal/mol above the start
C -0.04 1.67 0.16
C -0.60 0.36 0.10
C -1.42 -0.13 1.23
C -1.49 0.66 2.51
O -2.08 -1.17 1.13
C -0.20 -0.59 -0.87
O -0.76 -1.80 -0.98
C 1.08 -0.41 -1.44
C 1.96 -1.59 -1.67
N 1.64 0.83 -1.49
H -0.21 2.34 -0.67
H -0.10 2.18 1.11
H -0.50 0.92 2.86
H -2.04 1.58 2.35
H -2.00 0.05 3.25
H -1.46 -1.85 -0.29
H 1.57 -2.49 -1.19
H 2.95 -1.35 -1.29
H 2.06 -1.79 -2.74
H 1.25 1.34 -0.40
H 1.02 1.47 -1.98

Product (Å), -14 kcal/mol from the start
C 0.35 1.60 0.37
C -0.34 0.26 0.30
C -1.40 -0.04 1.25
C -1.80 1.01 2.25
O -1.99 -1.13 1.26
C 0.02 -0.72 -0.59
O -0.53 -1.93 -0.62
C 1.07 -0.56 -1.64
C 2.09 -1.65 -1.72
N 1.11 0.41 -2.46
H -0.30 2.41 0.02
H 0.63 1.83 1.39
H -0.97 1.20 2.93
H -2.03 1.95 1.75
H -2.66 0.66 2.81
H -1.22 -1.92 0.10
H 1.61 -2.60 -1.94
H 2.60 -1.77 -0.76
H 2.82 -1.41 -2.49
H 1.25 1.62 -0.24
H 0.33 1.05 -2.28

Changing bonds at start, saddle and product (Å; atoms numbered as listed): N10-H20 1.01, 1.27, 2.53; C1-H20 2.48, 1.45, 1.09


CCC(C)OC(=O)Cl → C=CCC.O=C(O)Cl

Start (Å)
C 0.50 1.11 1.39
C -0.17 -0.26 1.31
C -0.34 -0.85 -0.08
C 0.95 -1.10 -0.85
O -1.34 -0.10 -0.84
C -1.00 0.97 -1.53
O 0.06 1.49 -1.66
Cl -2.45 1.59 -2.31
H -0.09 1.87 0.89
H 1.49 1.10 0.94
H 0.61 1.40 2.44
H 0.41 -0.99 1.88
H -1.15 -0.22 1.77
H -0.85 -1.80 0.03
H 1.50 -1.88 -0.32
H 0.73 -1.46 -1.85
H 1.57 -0.21 -0.93

Saddle point (Å), 41 kcal/mol above the start
C 0.53 0.65 1.69
C -0.23 -0.62 1.32
C -0.08 -1.05 -0.09
C 1.07 -0.84 -0.87
O -1.54 0.39 -0.75
C -1.12 1.18 -1.60
O 0.02 1.26 -2.10
Cl -2.29 2.38 -2.20
H 0.22 1.48 1.06
H 1.61 0.52 1.58
H 0.33 0.91 2.73
H 0.14 -1.47 1.91
H -1.28 -0.52 1.54
H -0.82 -1.76 -0.45
H 1.95 -0.46 -0.36
H 1.25 -1.55 -1.66
H 0.66 0.17 -1.49

Product (Å), 10 kcal/mol from the start
C 0.93 0.44 1.68
C 0.05 -0.73 1.27
C 0.34 -1.30 -0.08
C 1.33 -0.91 -0.90
O -2.40 0.68 -0.56
C -1.91 1.37 -1.39
O -0.69 1.27 -1.90
Cl -2.74 2.71 -2.13
H 0.80 1.28 1.00
H 1.98 0.17 1.70
H 0.66 0.78 2.68
H 0.15 -1.55 2.00
H -1.00 -0.44 1.30
H -0.32 -2.09 -0.42
H 2.03 -0.13 -0.62
H 1.47 -1.39 -1.86
H -0.25 0.51 -1.47

Changing bonds at start, saddle and product (Å; atoms numbered as listed): C3-O5 1.47, 2.16, 3.41; C4-H17 1.08, 1.25, 2.20; O7-H17 2.39, 1.40, 0.98